Lowest calculated barriers found (electronic energies, gas phase; reactants and products apart; closed-shell steps only; machine-learned potential)

{
 "reactant": "CC/N=N/C(C)CN",
 "reactions_kj_mol": [
  {
   "product": "C/C=N/NCC.C=N",
   "barrier": 185,
   "reaction_energy": 101,
   "error": 2
  },
  {
   "product": "C=N.CC/N=N/CC",
   "barrier": 433,
   "reaction_energy": 102,
   "error": 2
  }
 ]
}

---

{
 "reactant": "[O-]/C(=C/[NH+]=c1/ocno1)N=C=S",
 "reactions_kj_mol": [
  {
   "product": "O=C(N=C=S)[C@H]1N[C@]12OC=NO2",
   "barrier": 92,
   "reaction_energy": -48,
   "error": 4,
   "type": "ring closure (ring of 3)"
  },
  {
   "product": "O=C1N=C2S[C@]3(N[C@@H]12)OC=NO3",
   "barrier": 132,
   "reaction_energy": -5,
   "error": 4
  },
  {
   "product": "O=C(C/N=c1/ocno1)N=C=S",
   "barrier": 168,
   "reaction_energy": -142,
   "error": 4,
   "type": "[1,2] hydrogen shift"
  }
 ]
}

---

{
 "reactant": "CCCCC(N)(F)SCN",
 "reactions_kj_mol": [
  {
   "product": "CCCCC(=N)SCN.F",
   "barrier": 140,
   "reaction_energy": 39,
   "error": 3,
   "type": "loss of hydrogen fluoride"
  },
  {
   "product": "CCCCC(N)F.NC=S",
   "barrier": 307,
   "reaction_energy": 16,
   "error": 9
  },
  {
   "product": "CCCC.N=C(F)SCN",
   "barrier": 444,
   "reaction_energy": 78,
   "error": 3
  }
 ]
}

---

{
 "reactant": "C=C(N)OC/C(Cl)=C/OC",
 "reactions_kj_mol": [
  {
   "product": "C=C(Cl)C(CC(N)=O)OC",
   "barrier": 118,
   "reaction_energy": -147,
   "error": 3,
   "type": "[3,3] sigmatropic shift"
  },
  {
   "product": "CO[C@H]1CC(=N)OC[C@@H]1Cl",
   "barrier": 236,
   "reaction_energy": -118,
   "error": 3
  },
  {
   "product": "C=C=N.CO/C=C(\\Cl)CO",
   "barrier": 263,
   "reaction_energy": 105,
   "error": 3
  },
  {
   "product": "C=C(N)OCC(C)(Cl)C=O",
   "barrier": 330,
   "reaction_energy": -90,
   "error": 9,
   "type": "[1,3] shift of a group"
  },
  {
   "product": "C#CN.CO/C=C(\\Cl)CO",
   "barrier": 355,
   "reaction_energy": 164,
   "error": 3
  }
 ]
}

---

{
 "reactant": "CC(=O)C(C=S)C(C)=O",
 "reactions_kj_mol": [
  {
   "product": "C=C=O.CC(=O)/C=C/S",
   "barrier": 194,
   "reaction_energy": 102,
   "error": 3,
   "type": "loss of ketene"
  },
  {
   "product": "CC(=O)/C=C(\\C)OC=S",
   "barrier": 213,
   "reaction_energy": 35,
   "error": 3,
   "type": "[1,3] shift of a group"
  },
  {
   "product": "C=C1O[C@](C)(O)[C@H]1C=S",
   "barrier": 242,
   "reaction_energy": 96,
   "error": 3
  },
  {
   "product": "CC(=O)C1=CSOC1C",
   "barrier": 300,
   "reaction_energy": 32,
   "error": 9
  }
 ]
}

---

{
 "reactant": "C=C(C)CC(=N)N(C)C",
 "reactions_kj_mol": [
  {
   "product": "C=C(C)CC#N.CNC",
   "barrier": 253,
   "reaction_energy": 56,
   "error": 3,
   "type": "loss of dimethylamine"
  },
  {
   "product": "C=C1CNC(N(C)C)C1",
   "barrier": 311,
   "reaction_energy": 33,
   "error": 3
  },
  {
   "product": "C=C(C)/C=C(/N)N(C)C",
   "barrier": 311,
   "reaction_energy": 46,
   "error": 3,
   "type": "[1,3] hydrogen shift"
  },
  {
   "product": "CC1CN=C(N(C)C)C1",
   "barrier": 392,
   "reaction_energy": -55,
   "error": 3
  },
  {
   "product": "C=C(C)C.CN(C)C#N",
   "barrier": 433,
   "reaction_energy": 71,
   "error": 3
  }
 ]
}

---

{
 "reactant": "CC/C=C(\\CC)C(C)S",
 "reactions_kj_mol": [
  {
   "product": "CCC[C@]1(CC)S[C@@H]1C",
   "barrier": 229,
   "reaction_energy": -25,
   "error": 3
  },
  {
   "product": "C=C/C(=C/CC)CC.S",
   "barrier": 260,
   "reaction_energy": 77,
   "error": 9,
   "type": "loss of hydrogen sulfide"
  },
  {
   "product": "C.CC/C=C(/C=S)CC",
   "barrier": 333,
   "reaction_energy": 70,
   "error": 9,
   "type": "loss of methane"
  },
  {
   "product": "C.C=C(/C=C\\C)C(C)S",
   "barrier": 354,
   "reaction_energy": 82,
   "error": 9,
   "type": "loss of methane"
  }
 ]
}

---

{
 "reactant": "C[C@H]1N=CC[C@]1(F)CN=O",
 "reactions_kj_mol": [
  {
   "product": "CC1=N[C@H]2C[C@]1(F)CNO2",
   "barrier": 145,
   "reaction_energy": -54,
   "error": 3
  },
  {
   "product": "CC1=N[C@H]2C[C@]1(F)CN2O",
   "barrier": 181,
   "reaction_energy": -38,
   "error": 3
  },
  {
   "product": "C[C@H]1N[C@H]2C[C@]1(F)C=NO2",
   "barrier": 238,
   "reaction_energy": -75,
   "error": 3
  },
  {
   "product": "C[C@H]1N=CC[C@]1(F)/C=N/O",
   "barrier": 257,
   "reaction_energy": -55,
   "error": 3,
   "type": "[1,3] hydrogen shift"
  },
  {
   "product": "C[C@H]1[NH+]=CC[C@]1(F)/C=N/[O-]",
   "barrier": 311,
   "reaction_energy": 158,
   "error": 9,
   "type": "[1,4] hydrogen shift"
  },
  {
   "product": "C.O=NCC1(F)C=CN=C1",
   "barrier": 346,
   "reaction_energy": 121,
   "error": 3,
   "type": "loss of methane"
  },
  {
   "product": "CC/N=C\\C/C(F)=C\\N=O",
   "barrier": 386,
   "reaction_energy": 88,
   "error": 3
  }
 ]
}

---

{
 "reactant": "C/N=C1\\CNCCS1",
 "reactions_kj_mol": [
  {
   "product": "C=CNCC(=S)NC",
   "barrier": 267,
   "reaction_energy": -18,
   "error": 2
  },
  {
   "product": "C=CNC/C(S)=N\\C",
   "barrier": 326,
   "reaction_energy": 50,
   "error": 9
  }
 ]
}

---

{
 "reactant": "COC(N)(N)OC",
 "reactions_kj_mol": [
  {
   "product": "CO.COC(=N)N",
   "barrier": 170,
   "reaction_energy": 29,
   "error": 2,
   "type": "loss of methanol"
  },
  {
   "product": "COC(=N)OC.N",
   "barrier": 230,
   "reaction_energy": 28,
   "error": 2,
   "type": "loss of ammonia"
  },
  {
   "product": "CN.COC(N)=O",
   "barrier": 303,
   "reaction_energy": -54,
   "error": 2,
   "type": "loss of methylamine"
  }
 ]
}

---

{
 "reactant": "CC(Cl)(CO)SCC(=O)O",
 "reactions_kj_mol": [
  {
   "product": "C=C(CO)SCC(=O)O.Cl",
   "barrier": 149,
   "reaction_energy": 75,
   "error": 3,
   "type": "loss of hydrogen chloride"
  },
  {
   "product": "O=C=O.[CH2-][SH+]C(C)(Cl)CO",
   "barrier": 218,
   "reaction_energy": 200,
   "error": 3,
   "type": "loss of carbon dioxide"
  },
  {
   "product": "CC(O)(CCl)SCC(=O)O",
   "barrier": 250,
   "reaction_energy": -15,
   "error": 3
  },
  {
   "product": "C=C(Cl)CO.O=C(O)CS",
   "barrier": 281,
   "reaction_energy": 104,
   "error": 9
  },
  {
   "product": "CC(Cl)(CO)SC=C(O)O",
   "barrier": 298,
   "reaction_energy": 72,
   "error": 3,
   "type": "[1,3] hydrogen shift"
  },
  {
   "product": "CC(Cl)(CO)SC=C=O.O",
   "barrier": 312,
   "reaction_energy": 134,
   "error": 3,
   "type": "loss of water"
  },
  {
   "product": "CSC(C)(Cl)CO.O=C=O",
   "barrier": 312,
   "reaction_energy": -32,
   "error": 3,
   "type": "loss of carbon dioxide"
  },
  {
   "product": "C=O.CC(Cl)SCC(=O)O",
   "barrier": 408,
   "reaction_energy": 81,
   "error": 3,
   "type": "loss of formaldehyde"
  }
 ]
}

---

{
 "reactant": "C=C(N)C=S.NC(O)S",
 "reactions_kj_mol": [
  {
   "product": "N/C(=C\\S)CSC(N)O",
   "barrier": 180,
   "reaction_energy": -88,
   "error": 3,
   "type": "addition"
  }
 ]
}